Calculated reactions, lowest barriers found (gas phase, electronic energies; reactants and products apart; closed-shell steps only)

# CS[C@@]1(Cl)C[C@H](S)[C@H]1[C@@H](S)Br

| product | barrier (kJ/mol) | reaction energy (kJ/mol) | kind |
|---|---|---|---|
| Br.CS[C@@]1(Cl)C[C@H](S)[C@H]1C=S | 139 ± 3 | +72 ± 3 | loss of hydrogen bromide |
| Br.CS[C@@]1(Cl)C[C@H](S)/C1=C/S | 174 ± 3 | +74 ± 3 | loss of hydrogen bromide |
| CSC1=C[C@H](S)[C@H]1[C@@H](S)Br.Cl | 203 ± 3 | +77 ± 3 | loss of hydrogen chloride |
| CS[C@@](Cl)(CC=S)C[C@@H](S)Br | 293 ± 3 | +6 ± 3 |  |

* * *

# CCC#CC(=S)Cl

| product | barrier (kJ/mol) | reaction energy (kJ/mol) | kind |
|---|---|---|---|
| CCC(Cl)=C=C=S | 190 ± 2 | -11 ± 2 | [1,3] shift of a group |
| CCC1=C(Cl)C1=S | 194 ± 2 | +29 ± 2 |  |
| CC=C=C=C(S)Cl | 226 ± 2 | +54 ± 2 | [1,5] hydrogen shift |
| C/C=C/C1=C(Cl)S1 | 279 ± 2 | +71 ± 2 |  |

* * *

# C=CONC(=S)C1CN1

| product | barrier (kJ/mol) | reaction energy (kJ/mol) | kind |
|---|---|---|---|
| N=C(SCC=O)C1CN1 | 109 ± 3 | -180 ± 3 | [3,3] sigmatropic shift |
| O=CCNC(=S)C1CN1 | 146 ± 9 | -222 ± 3 | [1,3] shift of a group |
| CC1ON/C(=C2/CN2)S1 | 261 ± 3 | +42 ± 3 |  |

* * *

# O/N=C1\C=C(O[SiH3])OC1

| product | barrier (kJ/mol) | reaction energy (kJ/mol) | kind |
|---|---|---|---|
| [O-]/[NH+]=C1\C=C(O[SiH3])OC1 | 241 ± 3 | +63 ± 3 | [1,2] hydrogen shift |
| ONc1coc(O[SiH3])c1 | 305 ± 3 | +38 ± 3 | [1,3] hydrogen shift |
| ONC1=CC2(OC1)O[SiH2]2 | 376 ± 3 | +147 ± 3 |  |

* * *

# COC(N)(F)C(=O)C(C)C

| product | barrier (kJ/mol) | reaction energy (kJ/mol) | kind |
|---|---|---|---|
| COC(=N)C(=O)C(C)C.F | 146 ± 3 | +29 ± 3 | loss of hydrogen fluoride |
| CC(C)C(=O)C(=N)F.CO | 253 ± 3 | +80 ± 3 | loss of methanol |
| COC(N)(F)C(O)=C(C)C | 315 ± 3 | +33 ± 3 | [1,3] hydrogen shift |
| CCC.COC(=N)F.[C-]#[O+] | 375 ± 3 | +74 ± 3 |  |
| CC[C@@H](C)[C@@]([O-])(F)C(=[NH2+])O | 406 ± 3 | +54 ± 3 |  |

* * *

# CCC(N)(F)NS

| product | barrier (kJ/mol) | reaction energy (kJ/mol) | kind |
|---|---|---|---|
| CCC(=N)NS.F | 129 ± 2 | +42 ± 2 | loss of hydrogen fluoride |
| CC/C(N)=N\S.F | 132 ± 2 | +34 ± 2 | loss of hydrogen fluoride |
| CCC([NH3+])(F)[N-]S | 209 ± 2 | +180 ± 2 | [1,3] hydrogen shift |
| CC/C(F)=N/S.N | 247 ± 2 | +56 ± 2 | loss of ammonia |

* * *

# C#CSSNC.C[NH+]1S[B-]1(C)O

| product | barrier (kJ/mol) | reaction energy (kJ/mol) | kind |
|---|---|---|---|
| C=C(O[B-]1(C)S[NH+]1C)SSNC | 214 ± 4 | -149 ± 4 | addition |

* * *

# COC1=CC(C)(C)C(C)=C1F

| product | barrier (kJ/mol) | reaction energy (kJ/mol) | kind |
|---|---|---|---|
| COC1=C(F)C(C)(C)C(C)=C1 | 206 ± 3 | +15 ± 3 | [1,5] shift of a group |
| COC1=C(F)C(C)=C(C)C1C | 221 ± 3 | +8 ± 3 | [1,5] shift of a group |
| COC1=C(F)[C@@]2(C)C[C@@]2(C)C1 | 305 ± 3 | +53 ± 3 |  |
| COC1=C(F)[C@@H](C)[C@]2(C)C[C@H]12 | 316 ± 3 | +59 ± 3 |  |

* * *

# CNN=C=C(Cl)OC

| product | barrier (kJ/mol) | reaction energy (kJ/mol) | kind |
|---|---|---|---|
| C=N.COC(Cl)C#N | 115 ± 3 | -116 ± 2 |  |
| C=O.CNNC#CCl | 265 ± 2 | +125 ± 2 | loss of formaldehyde |

* * *

# CC/C=N\C(O)(CN)CCC

| product | barrier (kJ/mol) | reaction energy (kJ/mol) | kind |
|---|---|---|---|
| C=N.CCC/N=C(/O)CCC | 227 ± 3 | +56 ± 3 |  |
| CC/C=N\C(=O)CN.CCC | 355 ± 3 | +24 ± 3 |  |

* * *

# CC[C@@H](C)[C@H](NO)[C@@H](C)Cl

| product | barrier (kJ/mol) | reaction energy (kJ/mol) | kind |
|---|---|---|---|
| CC[C@@H](C)C(=N)[C@@H](C)Cl.O | 253 ± 3 | -125 ± 3 | loss of water |

* * *

# CCC1=NNCCN1O

| product | barrier (kJ/mol) | reaction energy (kJ/mol) | kind |
|---|---|---|---|
| CCC1=NCC=[NH+][N-]1.O | 170 ± 9 | -56 ± 3 | loss of water |
| CCC1=NNCC=N1.O | 192 ± 9 | -106 ± 3 | loss of water |
| C=C.CC/C(N=N)=N\O | 244 ± 3 | +138 ± 3 | retro-[4+2] cycloaddition |
| C/C=C1/NNCCN1O | 293 ± 3 | +70 ± 3 | [1,3] hydrogen shift |
| C=CN/N=C(/CC)NO | 312 ± 9 | +57 ± 3 |  |
| C=CN(O)/C(CC)=N\N | 321 ± 3 | +63 ± 3 |  |
| CC/C=N/NC/C=N/O | 420 ± 3 | +42 ± 3 |  |